Easiest reactions found, calculated (electronic energies, gas phase; reactants and products apart; closed-shell steps only; from a machine-learned potential)

product, barrier, reaction energy (kcal/mol)

Start: CCC1(Cl)C=C1SC
CCC1=C(SC)C1Cl	22 ± 1	-2 ± 1  ([1,3] shift of a group)
CC/C(Cl)=C\[C]SC	27 ± 1	12 ± 1  (ring opening)
C=C.CSC1C=C1Cl	68 ± 1	40 ± 1  (loss of ethylene)

* * *

Start: C=C=C=CCC(C)(Cl)CCN
C=C=C=C/C=C(/C)CCN.Cl	52 ± 1	15 ± 1  (loss of hydrogen chloride)
C=C=C=CCC(C)(Cl)C=C.N	65 ± 1	15 ± 1  (loss of ammonia)
C=C=C=CCC(C)(C)Cl.C=N	107 ± 1	20 ± 1

* * *

Start: C1=N[C@H]2CSC[C@@H]2N1
C1=N[C-]2CSCC2[NH2+]1	69 ± 1	53 ± 1  (hydrogen shift)
[C]1N[C@H]2CSC[C@@H]2N1	70 ± 1	24 ± 1  ([1,2] hydrogen shift)
N=C/N=C1\CCSC1	73 ± 1	3 ± 1
[C-]#[N+][C@H]1CSC[C@@H]1N	75 ± 1	11 ± 1
N/C=N\C1C=CSC1	91 ± 1	3 ± 1
C=NC1CSCC1=N	94 ± 1	10 ± 1
CSCC1C=NC=N1	106 ± 1	6 ± 1

* * *

Start: C=N/C(P)=C/O.CCC12CP1C2
CC[C@]12CP1[C@@H]2[C@H](O)/C(P)=N\C	53 ± 1	-20 ± 1  (addition)
OC/C(P)=N\CCCC12CP1C2	64 ± 1	-16 ± 1  (addition)

* * *

Start: CC(CO)SCN=C=CC=O
CC(C=O)SC/N=C/C=C\O	34 ± 1	-10 ± 1
[CH2-][S+](O/C=C\C#N)C(C)CO	40 ± 1	29 ± 1  ([2,5] sigmatropic shift)
C[C@H](CO)S[C@H]1N=C1/C=C\O	52 ± 1	15 ± 1

* * *

Start: C[C@H]1SCS[C@H]1S
CC(C=S)SCS	42 ± 1	18 ± 1
C/C(=C/S)SCS	63 ± 1	16 ± 1
C/C=C(/S)SCS	73 ± 1	17 ± 1
CCSCSC=S	79 ± 1	13 ± 1

* * *

Start: C=C1C=N[C@](C)(N)[C@@H]1F
CC(=N)/N=C\C(C)=C\F	60 ± 1	12 ± 1
CC1=NC=C(CN)C1F	68 ± 1	7 ± 1  ([1,5] shift of a group)
C=C(C=N)C(F)C(C)=N	73 ± 2	12 ± 1
CC1=CN2C[C@@]2(N)[C@@H]1F	75 ± 2	18 ± 1

* * *

Start: C=CC(C)/N=C1/CCN1
C[C@H]1[C@@H](C)N1C1=NCC1	45 ± 1	14 ± 1
C/C=N\C1=NCC1.C=C	63 ± 1	28 ± 1  (loss of ethylene)
C.C=C/C=N/C1=NCC1	66 ± 1	19 ± 1  (loss of methane)
C[C@H]1N=C2CCN2[C@@H]1C	71 ± 1	-9 ± 1
C[C@H]1[C@@H](C)N1C1=CCN1	72 ± 1	24 ± 1
C=CC(C)NC1=CCN1	85 ± 1	16 ± 1  ([1,3] hydrogen shift)
C=CC(C)N=C=CCN	86 ± 1	13 ± 1